Partners for NC(=O)/C=C\O: lowest calculated barriers found (electronic energies, gas phase; relative to separate molecules; closed-shell steps only; from a machine-learned potential, ±0.7 kcal/mol)

methyl vinyl ether: CO[C@H]1C[C@@H](O)C=C(N)O1, barrier 36.1 kcal/mol, ΔE -4.4 kcal/mol
1-methoxybutadiene: CO[C@H]1C=CC[C@@H](O)[C@H]1C(N)=O, barrier 27.4 kcal/mol, ΔE -30.3 kcal/mol
pyrrole: NC(O)(/C=C\O)n1cccc1, barrier 51.3 kcal/mol, ΔE 17.7 kcal/mol
ethanol: C[C@H](O)[C@@H](O)CC(N)=O, barrier 77.3 kcal/mol, ΔE -19.3 kcal/mol
ozone: NC(=O)[C@H]1OOO[C@H]1O, barrier 4.0 kcal/mol, ΔE -48.6 kcal/mol